[1,3] shift of a group: 10 computed examples (electronic energies, gas phase; closed-shell steps only)

(barrier, reaction energy; kcal/mol)
CC(C)=CO/C(C)=C/N>>CC(=O)C(N)C=C(C)C  67 ± 1  -19 ± 1
C1=CCC[C@H]2O[C@H]2N=1>>C1=NC2=CCCC2O1  45 ± 1  -47 ± 1
NC1=NOC=NCC1>>NC1(N=O)C=NCC1  68 ± 1  14 ± 1
CC1=C2ON[C@H]1O[C@H]2C>>C[C@@H]1O[C@@H]2N[C@]2(C)C1=O  6 ± 2  -102 ± 1
C=C=C(C)C(F)=C=NOC=S>>C=C=C(C)C(F)=C=NSC=O  6 ± 1  -35 ± 1
N[C@]12COC(=CO1)[C@H]2O>>N[C@]12CO[C@@]1(C=O)[C@H]2O  3 ± 1  -37 ± 1
C=C(CCl)C(Cl)OC>>COC=C(CCl)CCl  40 ± 1  -1 ± 1
C/C(=C\N)N(O)C(C)C>>C/C(=N/C(C)C)C(N)O  40 ± 1  -35 ± 1
BrC1=CCSS1>>S=C(Br)C1CS1  51 ± 2  11 ± 1
CO/C=C(\F)CF>>C=C(F)C(F)OC  53 ± 1  -9 ± 1